Computed reactions, easiest found (electronic energies, gas phase; relative to separate molecules; products in contact)

O=C=C1CC=N1.O=CC(F)Br

| product | barrier (kcal/mol) | reaction energy (kcal/mol) |
|---|---|---|
| [O-]C1=C2CC=[N+]2[C@@H]([C@@H](F)Br)O1 | 4.0 ± 0.8 | -13.1 ± 0.8 |
| O=C1O[C@@H]([C@@H](F)Br)[C@H]2CC1=N2 | 19.5 ± 0.8 | -7.0 ± 0.8 |
| O=C[C@@]1(C(=O)[C@H](F)Br)CC=N1 | 42.1 ± 0.8 | -33.8 ± 0.8 |
| O=CC1=N[C@@H](C(=O)[C@H](F)Br)C1 | 50.8 ± 0.8 | -37.2 ± 0.8 |
| O=CC1=[N+]=CC1.[O-]/C=C(\F)Br | 51.9 ± 2.2 | +31.8 ± 2.3 |